Partners for CC(=O)CCC(=O)O: lowest calculated barriers found (electronic energies, gas phase; relative to separate molecules)

barrier and reaction energy in kJ/mol
hydrogen bromide → CC(O)(Br)CCC(=O)O   95 ± 3   -47 ± 3
hydrogen cyanide → CC(=O)CCC(=O)OC=N   111 ± 3   -14 ± 3
ozone → CC(=O)C(CC(=O)O)OOO   111 ± 9   -175 ± 2
isoprene → C=CC(=C)CC(C)(O)CCC(=O)O   150 ± 2   -34 ± 2
cyclopentadiene → CC(=O)CC[C@]1(O)O[C@@H]2C=C[C@H]1C2   155 ± 2   24 ± 2
imidazole → CC(=O)CCC(O)(O)C1C=NC=N1   205 ± 4   69 ± 4